Computed reactions, easiest found (gas phase, electronic energies; products apart; machine-learned potential)

product, barrier, reaction energy (kJ/mol)

From OB(O)COC(=S)CBr
O=C(CBr)SCB(O)O	218 ± 3	-56 ± 3  ([1,3] shift of a group)
OB(O)CO/C(S)=C\Br	272 ± 3	69 ± 3  ([1,3] hydrogen shift)
OCB(O)OC(=S)CBr	278 ± 3	56 ± 3
O=CB(O)O.S=CCBr	311 ± 9	115 ± 3
OCB(O)O.S=C=CBr	350 ± 3	158 ± 3
OB1COC(CBr)SO1	365 ± 3	97 ± 3
CBr.OB1COC(=S)O1	387 ± 3	56 ± 3  (loss of bromomethane)
From CN(C)COC(=S)CC=O
CN(C)[C]OC(=S)CCO	225 ± 3	103 ± 3
CN(C)CO/C(S)=C\C=O	225 ± 3	43 ± 3  ([1,3] hydrogen shift)
CN(C)COC1=CC(O)S1	270 ± 3	83 ± 3
CN(C)CO.O=CC=C=S	282 ± 3	108 ± 3
CN(C)C=O.O=CC[C]S	340 ± 3	202 ± 3
From C#CCOC(C)=S
C=C=CSC(C)=O	137 ± 2	-65 ± 2  ([3,3] sigmatropic shift)
C#CCSC(C)=O	190 ± 2	-56 ± 2  ([1,3] shift of a group)
C#CCOC(=C)S	276 ± 2	73 ± 2  ([1,3] hydrogen shift)
CC1OC=C=CS1	309 ± 2	58 ± 2